Addition, calculated barrier (electronic energies, gas phase; relative to separate molecules; closed-shell steps only; from a machine-learned potential)

(barrier; kJ/mol)
- C=COC.N#CCO → COC(C)N=C=CO: 181 ± 3
- C=C/C=C/OC.N#CCB(O)O → C=CC(COC)N=C=CB(O)O: 220 ± 4
- COCC#N.O=[N+]([O-])O → COCC(=N)O[N+](=O)[O-]: 86 ± 3
- F.N#CCc1ccc(Cl)cc1 → N=C(F)Cc1ccc(Cl)cc1: 197 ± 3
- N#CCCN.NO → N=C(CCN)NO: 226 ± 2
- C=COC.N#CCCc1ccccc1 → COC(C)N=C=CCc1ccccc1: 170 ± 4
- C=CN(C)C.CN(C)CC#N → CN(C)C=C=NCCN(C)C: 226 ± 3
- C#[N+][O-].N#CCCCO → N#CCCCO/C=N\O: 110 ± 3
- N#CCCC#N.O=CO → N#CCCC(=N)OC=O: 92 ± 3
- N.N#CCc1ccc(N)cc1 → N=C(N)Cc1ccc(N)cc1: 232 ± 3